Easiest reactions found, calculated (gas phase, electronic energies; relative to separate molecules; ±0.6 kcal/mol)

Start: CO.N#CCCCO

| product | barrier (kcal/mol) | reaction energy (kcal/mol) | kind |
|---|---|---|---|
| COC(=N)CCCO | 52.8 | -11.5 | addition |